Calculated reactions, lowest barriers found (gas phase, no zero-point energy; machine-learned potential, ±0.7 kcal/mol)

{"reactant": "O=C1O/C(=N\\S)CCN1S", "reactions_kcal_mol": [{"product": "O=C(O)N(S)CCC#[N+][S-]", "reaction_energy": 11.0, "barrier": 44.1}, {"product": "O=C(O)N(S)CC=C=NS", "reaction_energy": 22.4, "barrier": 68.4}, {"product": "C=C/C(=N/S)O/C(O)=N/S", "reaction_energy": 26.8, "barrier": 84.3}]}